Calculated reactions, lowest barriers found (electronic energies, gas phase; products apart; closed-shell steps only; from a machine-learned potential)

# O=c1[nH]cno1

| product | barrier (kcal/mol) | reaction energy (kcal/mol) |
|---|---|---|
| Oc1ncno1 | 56.1 ± 0.4 | +7.2 ± 0.4 |
| O=C=NCN=O | 78.2 ± 0.5 | +35.9 ± 0.4 |
| O=C=N/C=N\O | 84.0 ± 0.4 | +17.6 ± 0.4 |

# N#C[C@H](O)[C@@H](O)CCc1ccccc1

| product | barrier (kcal/mol) | reaction energy (kcal/mol) |
|---|---|---|
| O=CC(O)CCc1ccccc1.[C-]#[NH+] | 82.7 ± 1.0 | +33.8 ± 1.0 |
| CCc1ccccc1.N#CC(O)C=O | 91.8 ± 1.0 | +19.3 ± 1.0 |

# C[C@H]1C[C@H](CN)C1(C)C

| product | barrier (kcal/mol) | reaction energy (kcal/mol) |
|---|---|---|
| C=CCN.CC=C(C)C | 67.8 ± 2.1 | +21.8 ± 0.6 |